Calculated relative energies of isomers, kcal/mol (gas phase, electronic energies; best shapes found; from a machine-learned potential)

| isomer | energy |
|---|---|
| CCC(=N)C#CN(C)OC | 0.0 |
| CON(C)/C=C1\C(=N)C1C | 8.7 ± 0.7 |
| C=[N+]([C-]=C=C(N)CC)OC | 40.8 ± 0.7 |

---

| isomer | energy |
|---|---|
| NC(O)C(=O)CS | 0.0 |
| N/C(O)=C(\O)CS | 7.3 ± 0.5 |
| NC(O)/C(O)=C\S | 9.1 ± 0.5 |
| O[C@H]1N[C@@]1(O)CS | 22.5 ± 0.5 |

---

| isomer | energy |
|---|---|
| C/C=C/N(N)C=O | 0.0 |
| C=CCN(N)C=O | 5.2 ± 0.5 |
| N/N=C/CCC=O | 6.7 ± 0.5 |
| NN(C=O)C1CC1 | 11.5 ± 0.5 |
| C=CCO/C=N/N | 23.7 ± 0.5 |
| [NH3+]N(C=O)[C-]1CC1 | 85.0 ± 0.5 |

---

| isomer | energy |
|---|---|
| CC(=O)C1(C(=O)F)CCCC1 | 0.0 |
| CC(=O)C1=C(F)OCCCC1 | 26.1 ± 0.8 |
| C/C(O)=C1/CCC[C@H]2O[C@@]12F | 37.0 ± 0.8 |
| FC1OCCCC/C1=C1/CO1 | 65.2 ± 0.8 |

---

| isomer | energy |
|---|---|
| CC(=O)C=C1CCC1 | 0.0 |
| C=C(O)C=C1CCC1 | 11.5 ± 0.3 |
| O=C1CC1C1CCC1 | 28.0 ± 0.3 |
| OC1=CC1C1CCC1 | 50.1 ± 0.3 |

---

| isomer | energy |
|---|---|
| F[C@]1([C@H]2CS2)SCC1=S | 0.0 |
| F[C@@H](C(=S)C=S)[C@H]1CS1 | 5.3 ± 0.7 |
| F/C(C(=S)CS)=C1/CS1 | 8.9 ± 0.6 |